Calculated relative energies of isomers, kcal/mol (electronic energies, gas phase; best shapes found; from a machine-learned potential, ±0.6 kcal/mol)

OCCC1=NNCC1 < OC/C=C1\CCNN1 < OCC[C-]1CCN=[NH+]1 < OCCC1=CC[NH2+][N-]1 < C=[NH+][N-]C(=C)CCO
0.0, 16.4, 27.4, 40.2, 41.4

---

CO[C@@]1(C)SCS[C@@]1(C)O < COC(C)(SCS)C(C)=O < C=C(O)C(C)(OC)SCS
0.0, 10.3, 22.1

---

C/N=C/C=C(\C)C(=O)O < C=C(/C=C\NC)C(=O)O < C/N=C/CC1(C)OC1=O < CN=C=CC(C)=C(O)O
0.0, 4.3, 26.3, 31.4

---

C=C=C1C(=S)OCC1C < C#CC(C(=O)S)=C(C)C < C#C[C@@H]1C(=S)OC[C@H]1C < C#CC1=C(S)OCC1C < C#C[C@@]12C[C@@H]1CO[C@H]2S < C#CC(=C=S)C(C)CO < C=C=C=C(S)OCC=C
0.0, 2.4, 4.9, 10.8, 23.2, 28.2, 43.4

---

O=CNC[C@@H]1C[C@H]1F < O[C@@H]1NC[C@@H]2C[C@@]21F < NC[C@@H]1C[C@]1(F)C=O
0.0, 7.1, 12.7

---

C/N=C(/C)B(O)/N=C/CCS < C/N=C(/C)[BH-](O)[N+]1=CCCS1 < C/N=C(/C)[BH-](O)N1CCC=[S+]1
0.0, 23.8, 49.5